Computed barriers for different R in [R]C(C)Cl with cyclopentadiene (addition) (gas phase, electronic energies; relative to separate molecules; closed-shell steps only; lowest routes found; from a machine-learned potential, ±3 kJ/mol)

R = 2-furyl: C1=CCC=C1.CC(Cl)c1ccco1 → Cl[C@@H](C[C@@H]1C=CCC1)c1ccco1

R,barrier relative to R = H / kJ/mol,reaction energy / kJ/mol
2-furyl,0,-78
H,0,-78
methoxy,+8,-75
carboxy,+7,-78
trifluoromethoxy,-2,-77
(R = H: 236 kJ/mol)